Computed reactions, easiest found (electronic energies, gas phase)

CSCSC1=CN1
→ CSCS[C]C=N: barrier 11.5 ± 0.5 kcal/mol; energy change -13.1 ± 0.5 kcal/mol
→ CSCSC=C=N: barrier 23.9 ± 2.1 kcal/mol; energy change -48.5 ± 0.5 kcal/mol
→ CSCSC1C=N1: barrier 72.0 ± 0.5 kcal/mol; energy change -30.0 ± 0.5 kcal/mol